Isomers, calculated energies in kcal/mol (gas phase, electronic energies; best shapes found; machine-learned potential, ±0.6 kcal/mol)

| isomer | energy |
|---|---|
| CC1=NCOC(=O)S1 | 0.0 |
| CC1N=COC(=O)S1 | 2.2 |
| CC(=S)C1NC(=O)O1 | 12.7 |
| C[C@]12N[C@H]1OC(=O)S2 | 13.7 |

| isomer | energy |
|---|---|
| C#CC(C=O)CC(=C)[SiH3] | 0.0 |
| C#C/C=C/OCC(=C)[SiH3] | 12.1 |
| C=C=C[C@H]1O[C@@H]1C(=C)[SiH3] | 14.2 |
| C=C=C[C@H]1O[C@H]1C(=C)[SiH3] | 15.1 |
| C#CC/C=[O+]\[CH-]C(=C)[SiH3] | 53.1 |